Computed reactions, easiest found (electronic energies, gas phase; relative to separate molecules; closed-shell steps only; ±3 kJ/mol)

**N#CCc1ccco1.OO**
* N=C(Cc1ccco1)OO, Ea = 207 kJ/mol, ΔE = -66 kJ/mol  (addition)